Easiest reactions found, calculated (gas phase, electronic energies; relative to separate molecules; products apart, ions in contact)

**C#N.O=[N+]([O-])CBr**
  N=CO/[N+]([O-])=C/Br   Ea = 167 ± 2 kJ/mol; energy change 33 ± 2 kJ/mol
  BrCN1OC=NO1   Ea = 171 ± 2 kJ/mol; energy change 98 ± 2 kJ/mol
  C#[N+]CBr.O=N[O-]   Ea = 292 ± 9 kJ/mol; energy change 231 ± 9 kJ/mol

**CCC(C)(Cl)O/C=C\OO**
  C=C(CC)O/C=C\OO.Cl   Ea = 156 ± 3 kJ/mol; energy change 85 ± 3 kJ/mol
  C=C(Cl)CC.O/C=C\OO   Ea = 282 ± 3 kJ/mol; energy change 74 ± 3 kJ/mol